Isomers by computed energy, kJ/mol (gas phase, electronic energies; best shapes found; from a machine-learned potential)

| isomer | energy |
|---|---|
| Nc1ccc(C(=O)C(=O)CF)cc1 | 0 |
| Nc1ccc(C(=O)C(F)C=O)cc1 | 9 ± 4 |
| N=C1C=CC(C(=O)C(=O)CF)=CC1 | 124 ± 4 |

| isomer | energy |
|---|---|
| O=C1CCCN1 | 0 |
| OC1=CCCN1 | 113 ± 2 |
| NC/C=C/C=O | 140 ± 2 |
| NCCC=C=O | 151 ± 2 |
| NC1CC=C1O | 194 ± 2 |

| isomer | energy |
|---|---|
| C=NC(N)SOC(C)=N | 0 |
| CC1=NN(C)C(SO)N1 | 4 ± 3 |
| CC1=NN(C)C(N)SO1 | 35 ± 3 |
| C[N+]1=N[C@@](C)([O-])S[C@H]1N | 84 ± 3 |
| C/C(=N/N(C)C=N)OS | 90 ± 3 |
| CN/N=C(/C)OSC=N | 91 ± 3 |

| isomer | energy |
|---|---|
| CC1OC(=O)/C(=C/CF)O1 | 0 |
| C=C1OC(=O)C(CCF)O1 | 10 ± 3 |
| CC(=O)O[C@@]1(C=O)C[C@@H]1F | 70 ± 3 |
| CC(=O)OC(=C=O)CCF | 74 ± 3 |
| CC(=O)C(F)CC(O)=C=O | 105 ± 3 |

| isomer | energy |
|---|---|
| NC(=O)C(=O)S | 0 |
| NC(=O)C(O)=S | 5 ± 2 |
| N=C(O)C(=O)S | 64 ± 2 |

| isomer | energy |
|---|---|
| O=C1C=C[C@@H]2OC=C[C@H]12 | 0 |
| O=C/C=C/c1ccco1 | 6 ± 2 |
| O=C=CCc1ccco1 | 38 ± 2 |
| O=C=C/C=C1/C=CCO1 | 75 ± 2 |
| O=C=C1CC12C=CCO2 | 190 ± 2 |
| O=C1[C@@H]2C=C[C@@]3(C[C@@H]13)O2 | 220 ± 2 |